Computed reactions, easiest found (electronic energies, gas phase; products apart; closed-shell steps only)

C#CCCCCc1ccc(C#N)cc1
→ C=C=C.C=CCc1ccc(C#N)cc1: ΔE 103 ± 4 kJ/mol; barrier 251 ± 4 kJ/mol

---

CC(=O)NCCCC1CO1
→ CC(=O)NCC/C=C/CO: ΔE -32 ± 3 kJ/mol; barrier 273 ± 3 kJ/mol
→ CC(=O)CCCNC(C)=O: ΔE -121 ± 3 kJ/mol; barrier 276 ± 9 kJ/mol
→ C=CCC1CO1.CC(=N)O: ΔE 140 ± 3 kJ/mol; barrier 279 ± 3 kJ/mol
→ CC(=O)N[C@@H]1CC[C@H]1CO: ΔE -47 ± 3 kJ/mol; barrier 333 ± 3 kJ/mol
→ C.O=C=NCCCC1CO1: ΔE 78 ± 3 kJ/mol; barrier 372 ± 3 kJ/mol

---

OB(O)CCCOC(F)(F)F
→ C1CC1.OB(O)OC(F)(F)F: ΔE -10 ± 3 kJ/mol; barrier 253 ± 3 kJ/mol
→ C=CCB(O)O.OC(F)(F)F: ΔE 55 ± 3 kJ/mol; barrier 265 ± 3 kJ/mol
→ C=CCOC(F)(F)F.OBO: ΔE 144 ± 3 kJ/mol; barrier 290 ± 3 kJ/mol
→ O=C(F)F.OB(O)CCCF: ΔE 56 ± 3 kJ/mol; barrier 295 ± 3 kJ/mol
→ C=CB(O)O.COC(F)(F)F: ΔE 102 ± 3 kJ/mol; barrier 388 ± 3 kJ/mol
→ OB(O)OCCCC(F)(F)F: ΔE -113 ± 3 kJ/mol; barrier 466 ± 3 kJ/mol